Calculated start, saddle point and product (gas phase, no zero-point energy; ±0.7 kcal/mol)

COC1=COCC1C(=O)Cl → COC1=COCC1=C=O.Cl (loss of hydrogen chloride)

17
reactant, positions in Å
C -0.626 2.593 -0.404
O 0.096 1.641 0.359
C 0.120 0.413 -0.194
C -0.358 -0.049 -1.354
O -0.158 -1.402 -1.525
C 0.780 -1.791 -0.515
C 0.690 -0.726 0.593
C -0.240 -1.141 1.716
O -1.332 -0.750 1.942
Cl 0.509 -2.411 2.739
H -0.588 3.527 0.145
H -1.661 2.274 -0.525
H -0.165 2.722 -1.386
H -0.890 0.449 -2.145
H 1.781 -1.775 -0.948
H 0.536 -2.796 -0.183
H 1.666 -0.524 1.028

17
transition state, 46.9 kcal/mol above the reactant
C -0.533 2.664 -0.550
O -0.127 1.636 0.347
C -0.090 0.416 -0.214
C -0.375 -0.030 -1.444
O -0.261 -1.392 -1.581
C 0.462 -1.864 -0.438
C 0.322 -0.754 0.627
C -0.554 -1.022 1.702
O -1.201 -1.144 2.614
Cl 2.184 -1.948 2.420
H -0.517 3.587 0.017
H -1.539 2.468 -0.922
H 0.165 2.727 -1.386
H -0.690 0.508 -2.321
H 1.523 -1.942 -0.671
H 0.078 -2.832 -0.138
H 1.319 -0.824 1.278

17
product, +26.1 kcal/mol relative to the reactant
C -0.406 2.567 -0.487
O -0.405 1.482 0.429
C -0.331 0.278 -0.168
C -0.243 -0.082 -1.458
O -0.224 -1.450 -1.642
C -0.047 -2.060 -0.353
C -0.342 -0.943 0.634
C -0.669 -1.053 1.903
O -0.913 -1.166 3.035
Cl 3.098 -0.541 1.222
H -0.470 3.472 0.106
H -1.263 2.495 -1.157
H 0.517 2.570 -1.071
H -0.223 0.512 -2.353
H 0.988 -2.398 -0.273
H -0.720 -2.909 -0.275
H 1.815 -0.519 1.250

Bond lengths, start to saddle to product (Å; atoms in order): C7-H17 1.09, 1.19, 2.28; C8-Cl10 1.80, 2.98, 3.86; Cl10-H17 2.80, 1.82, 1.28